Retro-[4+2] cycloaddition: 10 computed examples (gas phase, no zero-point energy; products apart; closed-shell steps only)

barrier, reaction energy in kcal/mol
CC1=C(O)OCOC1 → C=C(C)C(=O)O.C=O: 28.1 ± 0.3, +0.3 ± 0.3
Oc1ns[nH]os1 → N#CO.S=[NH+]O[S-]: 65.0 ± 0.5, +52.1 ± 2.1
CS[C@@]1(Cl)CO[C@@H](C)C(Cl)=N1 → C/C=C(Cl)/N=C(\Cl)SC.C=O: 56.4 ± 0.8, +28.3 ± 0.8
SC1CC=NCC1 → C=CN=C.C=CS: 66.5 ± 0.5, +46.0 ± 0.5
CN1C[C@@H]2OC=CO[C@@H]21 → CN1C=CC1.O=CC=O: 46.6 ± 0.6, +26.1 ± 0.6
F[C@@]12CS[C@@H](C1)C(Br)=N2 → C=S.FC1=NC(Br)=CC1: 44.6 ± 0.6, +40.1 ± 0.6
CC1=CS[C@@H]2N=CC[C@@H]2O1 → C1=CN=CC1.CC(=O)C=S: 42.2 ± 0.8, +23.7 ± 0.7
OC1=NCCC(F)(F)O1 → C=C(F)F.C=NC(=O)O: 59.8 ± 0.7, +39.9 ± 0.6
COC1=C=COC(O)C1 → C#CC(=C)OC.O=CO: 35.2 ± 0.4, -5.4 ± 0.4
ClC1=CCCOC1 → C=CC(=C)Cl.C=O: 54.6 ± 0.6, +29.5 ± 0.5